Reactions found by calculation (electronic energies, gas phase; reactants and products apart; closed-shell steps only; machine-learned potential)

CO/[CH:1]=C(\C)[SH:2].COC(S)[C:3]#[N:4]>>CO[C@@H](S)/[CH:3]=[N:4]/[C@H:1](OC)C(C)=[S:2]
broken S2–H5; formed C1–N4, H5–C3
barrier 1.11 ± 0.04 eV; ΔE = -0.52 ± 0.04 eV

CO/[CH:1]=C(/S)[CH3:2].COC(S)[C:3]#[N:4]>>CO[C@@H](S)/[CH:3]=[N:4]/[C@H:1](OC)C(S)=[CH2:2]
broken C2–H5; formed C1–N4, H5–C3
barrier 1.69 ± 0.04 eV; ΔE = -0.25 ± 0.04 eV

CO/[CH:1]=[C:2](\C)S.C[O:3][CH:4](S)C#[N:5]>>CO[C@H:1]([C@@:2](C)(S)[O:3]C)[N:5]=C=[CH:4]S
broken O3–C4; formed C1–N5, C2–O3
barrier 3.50 ± 0.04 eV; ΔE = -0.10 ± 0.04 eV

CC1=N[C@:1](C)(O)[C@H:2]1CO>>CC(/N=[C:1](\C)O)=[CH:2]\CO
broken C1–C2
barrier 1.12 ± 0.03 eV; ΔE = -0.49 ± 0.03 eV

CC1=N[C@:1](C)(O)[C@H:2]1CO>>CC(/N=[C:1](/C)O)=[CH:2]/CO
broken C1–C2
barrier 2.00 ± 0.03 eV; ΔE = -0.55 ± 0.03 eV

CC1=[N:1][C@](C)(O)[C@H:2]1[CH2:3][OH:4]>>CC1=[CH:2]C(C)(O)[NH:1]1.[CH2:3]=[O:4]
broken C2–C3, O4–H5; formed N1–H5
barrier 2.02 ± 0.03 eV; ΔE = 1.23 ± 0.03 eV

CC1=[N:1][C@:2](C)([OH:3])[C@H]1CO>>CC(C(CO)[C:2](C)=[O:3])=[NH:1]
broken N1–C2, O3–H4; formed N1–H4
barrier 2.35 ± 0.03 eV; ΔE = -0.77 ± 0.03 eV

C[C:1]1=[N:2][C@:3](C)(O)[C@H:4]1CO>>C/[C:3](O)=[CH:4]\CO.C[C:1]#[N:2]
broken C1–C4, N2–C3
barrier 2.86 ± 0.03 eV; ΔE = 0.03 ± 0.03 eV

CC1=N[C@](C)(O)[C@H:1]1[CH2:2][OH:3]>>CC1=NC(C)(O)[C:1]1=[CH2:2].[OH2:3]
broken C1–H4, C2–O3; formed O3–H4
barrier 3.03 ± 0.03 eV; ΔE = 0.46 ± 0.03 eV

C/[CH:1]=C/C(CO)=[C:2]=O>>C[CH:1]1C=C(CO)[C:2]1=O
formed C1–C2
barrier 1.27 ± 0.01 eV; ΔE = 0.01 ± 0.01 eV

C/C=C/[C:1](=C=[O:2])[CH2:3][OH:4]>>C/C=C/[C:1]#C[OH:2].[CH2:3]=[O:4]
broken C1–C3, O4–H5; formed O2–H5
barrier 2.27 ± 0.01 eV; ΔE = 2.11 ± 0.01 eV

C/[CH:1]=C/[C:2](=C=O)[CH2:3][OH:4]>>C[CH2:1]C=[C:2]=C=O.[CH2:3]=[O:4]
broken C2–C3, O4–H5; formed C1–H5
barrier 2.47 ± 0.01 eV; ΔE = 1.46 ± 0.01 eV

C/C=C/[C:1](=C=O)[CH2:2][OH:3]>>C/C=C/[CH:1]=C=O.[CH2:2]=[O:3]
broken C1–C2, O3–H4; formed C1–H4
barrier 2.77 ± 0.01 eV; ΔE = 0.77 ± 0.01 eV

C/C=C/[C:1](C[OH:3])=[C:2]=O>>C/C=C/[CH:1]1C[O:3][C:2]1=O
broken O3–H4; formed C1–H4, C2–O3
barrier 2.80 ± 0.01 eV; ΔE = -0.67 ± 0.01 eV

OCC(/[CH:2]=C/[CH3:1])=[C:3]=[O:4]>>OCC1=[C:3]([OH:4])[CH:2]1C=[CH2:1]
broken C1–H5; formed C2–C3, O4–H5
barrier 3.10 ± 0.02 eV; ΔE = 1.80 ± 0.01 eV

CC(C)[C:3](=C=[C:4]1CCO1)[S:2][CH3:1]>>CC(C)[C:3]#C[CH:4]1CCO1.[CH2:1]=[S:2]
broken C1–H5, S2–C3; formed C4–H5
barrier 2.12 ± 0.03 eV; ΔE = 1.45 ± 0.03 eV

CSC(=C=[C:1]1[CH2:2][CH2:3][O:4]1)C(C)C>>CSC(=C=[C:1]=[CH2:2])C(C)C.[CH2:3]=[O:4]
broken C1–O4, C2–C3
barrier 2.31 ± 0.09 eV; ΔE = 0.79 ± 0.03 eV

CS[C:1](=C=[C:2]1CCO1)[CH:3](C)[CH3:4]>>CS[C:1]#C[CH:2]1CCO1.C[CH:3]=[CH2:4]
broken C1–C3, C4–H5; formed C2–H5
barrier 2.75 ± 0.03 eV; ΔE = 1.43 ± 0.03 eV

CSC(=C=[C:1]1OC[CH2:2]1)[CH:3](C)C>>CSC(C#[C:1]OC[CH3:2])=[C:3](C)C
broken C1–C2, C3–H4; formed C2–H4
barrier 3.20 ± 0.03 eV; ΔE = 0.20 ± 0.03 eV

CSC(=C=[C:1]1[CH2:2]C[O:3]1)C(C)C>>CSC(=C=[C:1]=[CH:2]C[OH:3])C(C)C
broken C1–O3, C2–H4; formed O3–H4
barrier 4.14 ± 0.03 eV; ΔE = -0.08 ± 0.03 eV

C[C@@H](O)[C@@H](CO)[O:1][CH2:2][OH:3]>>C[C@@H](O)[C@@H](CO)[OH:1].[CH2:2]=[O:3]
broken O1–C2, O3–H4; formed O1–H4
barrier 2.18 ± 0.02 eV; ΔE = 0.64 ± 0.02 eV

C[C@@H:1](O)[C@@H:2](CO)[O:3]CO>>C/[C:1](O)=[CH:2]\CO.OC[OH:3]
broken C1–H4, C2–O3; formed O3–H4
barrier 3.19 ± 0.02 eV; ΔE = 0.57 ± 0.02 eV

C[C@@H:1]([OH:2])[C@@H:3](CO)OCO>>C/[CH:1]=[C:3](\CO)OCO.[OH2:2]
broken C1–O2, C3–H4; formed O2–H4
barrier 3.20 ± 0.02 eV; ΔE = 0.63 ± 0.02 eV

OCO[C@H](CO)[C@@H:2]([CH3:1])[OH:3]>>OCOC(CO)[CH:2]=[CH2:1].[OH2:3]
broken C1–H4, C2–O3; formed O3–H4
barrier 3.23 ± 0.02 eV; ΔE = 0.71 ± 0.02 eV

C[C@@H](O)[C@@H:1]([CH2:2]O)[O:3]CO>>CC(O)/[CH:1]=[CH:2]/O.OC[OH:3]
broken C1–O3, C2–H4; formed O3–H4
barrier 3.35 ± 0.02 eV; ΔE = 0.58 ± 0.02 eV

C[C@@H](O)[C@H:1](OCO)[CH2:2][OH:3]>>CC(O)[C:1](OCO)=[CH2:2].[OH2:3]
broken C1–H4, C2–O3; formed O3–H4
barrier 3.39 ± 0.02 eV; ΔE = 0.48 ± 0.02 eV

C=C(F)C1(C)C[NH:1][S:2][CH2:3]N1C>>C=C(F)C(C)(C[NH2:1])N(C)[CH:3]=[S:2]
broken N1–S2, C3–H4; formed N1–H4
barrier 2.97 ± 0.03 eV; ΔE = -0.39 ± 0.04 eV

CN1CSNCC1(C)[C:2](=[CH2:1])[F:3]>>CN1CSNCC1(C)[C:2]#[CH:1].[FH:3]
broken C1–H4, C2–F3; formed F3–H4
barrier 3.50 ± 0.03 eV; ΔE = 1.25 ± 0.03 eV

CN1CS[NH:3]CC1(C)[C:2](F)=[CH2:1]>>CN1CS[N:3]2C[C@]1(C)[C@@:2]2(F)[CH3:1]
broken N3–H4; formed C1–H4, C2–N3
barrier 3.85 ± 0.03 eV; ΔE = 0.38 ± 0.03 eV

CN1CSNCC1([C:2](F)=[CH2:1])[CH3:3]>>CN1CSNC[C@]12[C@H:2](F)[CH2:1][CH2:3]2
broken C3–H4; formed C1–C3, C2–H4
barrier 4.24 ± 0.09 eV; ΔE = 0.33 ± 0.03 eV

C=C(F)[C:1]1(C)N(C)CS[NH:3][CH2:2]1>>C=C(F)[CH:1](C)N(C)CS[N:3]=[CH2:2]
broken C1–C2, N3–H4; formed C1–H4
barrier 4.53 ± 0.03 eV; ΔE = 0.68 ± 0.03 eV

C=C=[C:2]([BH2:1])[C:3]1=C[NH:4]1>>C=C=[C:2]=[C:3]=C[NH:4][BH2:1]
broken B1–C2, C3–N4; formed B1–N4
barrier 0.50 ± 0.02 eV; ΔE = -2.68 ± 0.02 eV

BC(C1=C[NH:2]1)=[C:1]=C>>B/C(=C1C=[N:2]\1)[CH:1]=C
broken N2–H3; formed C1–H3
barrier 1.48 ± 0.02 eV; ΔE = -1.58 ± 0.02 eV

BC(=C=[CH2:1])C1=[CH:2]N1>>B/C(C#[CH:1])=C1\N[CH2:2]1
broken C1–H3; formed C2–H3
barrier 1.96 ± 0.02 eV; ΔE = -1.22 ± 0.02 eV

O=C(C[NH2:1])[CH:2]=[S:3]>>O=C1C[NH:1][CH:2]1[SH:3]
broken N1–H4; formed N1–C2, S3–H4
barrier 1.57 ± 0.02 eV; ΔE = 0.34 ± 0.02 eV

O=[C:3](C=[S:4])[CH2:2][NH2:1]>>O=[C:3]=C[SH:4].[NH:1]=[CH2:2]
broken N1–H5, C2–C3; formed S4–H5
barrier 1.63 ± 0.02 eV; ΔE = 1.13 ± 0.02 eV

N[CH2:1]C(=O)C=[S:2]>>[NH2+]=[CH:1]/C([O-])=C\[SH:2]
broken C1–H3; formed S2–H3
barrier 1.81 ± 0.09 eV; ΔE = 0.65 ± 0.02 eV

O=C(C[NH2:1])[CH:2]=[S:3]>>O=C1C[NH:1][S:3][CH2:2]1
broken N1–H4; formed N1–S3, C2–H4
barrier 2.26 ± 0.02 eV; ΔE = -0.16 ± 0.02 eV

NC[C:1](=[O:2])[CH:3]=[S:4]>>NC[C@:1]12[O:2][C@H:3]1[S:4]2
formed C1–S4, O2–C3
barrier 2.28 ± 0.02 eV; ΔE = 2.16 ± 0.02 eV

NCC(=[O:1])[CH:2]=S>>NCC([OH:1])=[C:2]=S
broken C2–H3; formed O1–H3
barrier 2.94 ± 0.09 eV; ΔE = 0.66 ± 0.02 eV

C[C:1]1(C)[CH2:2][CH2:3]C=C=[N:4]1>>C(C=[CH2:3])#[N:4].C[C:1](C)=[CH2:2]
broken C1–N4, C2–C3
barrier 0.91 ± 0.02 eV; ΔE = -0.63 ± 0.03 eV

C[C:2]1([CH3:1])CC[CH:3]=C=[N:4]1>>C[C:2](CC[CH2:3]C#[N:4])=[CH2:1]
broken C1–H5, C2–N4; formed C3–H5
barrier 1.04 ± 0.09 eV; ΔE = -1.71 ± 0.02 eV

C[C:1]1(C)N=C=[CH:4][CH2:3][CH2:2]1>>C[C:1](C)=NC#[CH:4].[CH2:2]=[CH2:3]
broken C1–C2, C3–C4
barrier 2.06 ± 0.03 eV; ΔE = 0.96 ± 0.02 eV

CC[CH:1](CCBC[SiH3:3])[Br:2]>>CC[CH2:1]CCBC[SiH2:3][Br:2]
broken C1–Br2, Si3–H4; formed C1–H4, Br2–Si3
barrier 2.04 ± 0.03 eV; ΔE = -1.36 ± 0.03 eV

CC[CH:1]([Br:2])[CH2:3]CBC[SiH3]>>CC/[CH:1]=[CH:3]/CBC[SiH3].[BrH:2]
broken C1–Br2, C3–H4; formed Br2–H4
barrier 2.27 ± 0.03 eV; ΔE = 0.97 ± 0.03 eV

C[CH2:1]C(Br)C[CH2:2][BH:3]C[SiH3]>>C[C@@H:1]([C@@H](Br)C[CH3:2])[BH:3]C[SiH3]
broken C1–H4, C2–B3; formed C1–B3, C2–H4
barrier 2.47 ± 0.03 eV; ΔE = 0.04 ± 0.03 eV

Br/C=C\[C:3]1=[CH:4]C1.CS[NH:2]C#[C:1]C>>CS[NH+:2]1[C-]=[C:1](C)[CH:4]2C[C:3]12/C=C\Br
formed C1–C4, N2–C3
barrier 0.63 ± 0.04 eV; ΔE = -0.82 ± 0.04 eV

Br/[CH:2]=[CH:3]\C1=CC1.CC#C[NH:1]SC>>CC#C[N:1](SC)[CH:2](Br)[CH2:3]C1=CC1
broken N1–H4; formed N1–C2, H4–C3
barrier 2.26 ± 0.04 eV; ΔE = -0.98 ± 0.04 eV

CC(C)[C:1]1([Cl:2])OC=C[CH2:3]1>>CC(C)[c:1]1occ[cH:3]1.[ClH:2]
broken C1–Cl2, C3–H4; formed Cl2–H4
barrier 1.40 ± 0.03 eV; ΔE = 0.12 ± 0.03 eV

CC(C)[C:1]1(Cl)[CH2:2][CH:3]=C[O:4]1>>CC(C)/[C:1](Cl)=[CH:2]\[CH2:3]C=[O:4]
broken C1–O4, C2–H5; formed C3–H5
barrier 3.07 ± 0.03 eV; ΔE = 0.30 ± 0.03 eV

CC(C)[C:1]1(Cl)[CH2:2]C=C[O:3]1>>CC(C)[CH:1](Cl)/[CH:2]=C\C=[O:3]
broken C1–O3, C2–H4; formed C1–H4
barrier 3.17 ± 0.03 eV; ΔE = 0.27 ± 0.03 eV